Retro-[4+2] cycloaddition, calculated barrier (electronic energies, gas phase; closed-shell steps only)

barrier in kJ/mol
CC1(C)CCC(Cl)=C(F)O1 | C=C(C)C.C=C(Cl)C(=O)F | 173 ± 3
CC1C=C=CNC1 | C#CC=N.C=CC | 196 ± 2
CC1CCC=C(N(O)C#N)O1 | C=CC.C=CC(=O)N(O)C#N | 201 ± 3
C=C1C=C=C(O)SC1 | C#CC(O)=S.C=C=C | 220 ± 3
CC1C=C=CNC1 | C#C/C=C\C.C=N | 167 ± 2
CCC1=CCSCO1 | C=CC(=O)CC.C=S | 152 ± 2
CC1=C(N(C)C)C(Br)OCC1 | C=C(C)/C(=C\Br)N(C)C.C=O | 285 ± 3
C[C@@H]1[C@H]2C=C[C@@H]1[C@](C)(N)O2 | CC(N)=O.CC1C=CC=C1 | 131 ± 3
C1=C2SCCC12 | C=C.S=C1C=C1 | 156 ± 2
CC(C)C1(Cl)OC=CCO1 | C=CC=O.CC(C)C(=O)Cl | 141 ± 3
CC1=C2OCCC12Br | C=C.CC1=C(Br)C1=O | 118 ± 2
N#CC1=NOCC(C=O)O1 | C=CC=O.N#CC(=O)N=O | 248 ± 9